Computed reactions and their energies (electronic energies, gas phase; relative to separate molecules; machine-learned potential, ±3 kJ/mol)

Start: C#CCC=N.c1c[nH]cn1
- C#CC[C@@H](N)[C@H]1C=NC=N1: ΔE -23 kJ/mol  (addition)
- N=CCC1=C[C@@H]2C=N[C@H]1N2: ΔE -28 kJ/mol  ([4+2] cycloaddition)
- C=C(CC=N)C1C=NC=N1: ΔE -82 kJ/mol  (addition)
- C#CC/C=N/C1NC=CN1: ΔE 48 kJ/mol  (addition)
- N=CC/C=C/C1C=NC=N1: ΔE -82 kJ/mol  (addition)